Easiest reactions found, calculated (electronic energies, gas phase; relative to separate molecules; products apart, ions in contact; closed-shell steps only; from a machine-learned potential)

CCCC(OC)SNO
  CCCC(OC)[NH+](O)[S-]   Ea = 227 ± 3 kJ/mol   energy change 35 ± 3 kJ/mol  ([1,2] shift of a group)
  CCCC(S)OC.N=O   Ea = 241 ± 3 kJ/mol   energy change 99 ± 3 kJ/mol
  CCC/C=[O+]/C.ON[S-]   Ea = 252 ± 9 kJ/mol   energy change 234 ± 9 kJ/mol  (dissociation)
  C=O.CCC[CH-][SH+]NO   Ea = 328 ± 3 kJ/mol   energy change 262 ± 3 kJ/mol  (loss of formaldehyde)

BrCC12CP(C1)NN2
  C=PC/C(CBr)=[NH+]\[NH-]   Ea = 192 ± 2 kJ/mol   energy change 151 ± 2 kJ/mol
  BrC12CCP(C1)NN2   Ea = 230 ± 3 kJ/mol   energy change -62 ± 2 kJ/mol
  CC1(CBr)CP=[NH+][N-]1   Ea = 245 ± 9 kJ/mol   energy change 7 ± 2 kJ/mol
  C=PNNC(=C)CBr   Ea = 275 ± 9 kJ/mol   energy change 67 ± 2 kJ/mol
  CC1(CBr)CP=NN1   Ea = 287 ± 9 kJ/mol   energy change -32 ± 2 kJ/mol
  NNC1(CBr)C=PC1   Ea = 310 ± 2 kJ/mol   energy change 99 ± 2 kJ/mol
  CP1CC(CBr)=NN1   Ea = 390 ± 2 kJ/mol   energy change -68 ± 2 kJ/mol

C[C@H]1CSC[C@H]2C[C@@H]21
  CC1CC=CCSC1   Ea = 199 ± 2 kJ/mol   energy change -106 ± 2 kJ/mol
  C=C1CCSCC1C   Ea = 209 ± 3 kJ/mol   energy change -128 ± 2 kJ/mol

C=C(N)C#CN.NSOC(=O)O
  NSOC([O-])(O)CC(N)=C=C=[NH2+]   Ea = 91 ± 4 kJ/mol   energy change 78 ± 4 kJ/mol  (addition)
  C=C(N)C(=C=N)C(O)(O)OSN   Ea = 136 ± 4 kJ/mol   energy change -40 ± 4 kJ/mol  (addition)
  C=C(C#CN)NC(O)(O)OSN   Ea = 176 ± 4 kJ/mol   energy change 14 ± 4 kJ/mol  (addition)
  NSOC1(O)OCC(N)=C=C1N   Ea = 178 ± 4 kJ/mol   energy change 26 ± 4 kJ/mol  ([4+2] cycloaddition)